Computed reactions and their energies (electronic energies, gas phase; relative to separate molecules; machine-learned potential, ±0.04 eV)

C[C:2](C=C=N)=[CH2:1].N/[CH:4]=C(\F)C#[CH:3] → C[C@:2]1(C=C=N)[CH2:1][CH:3]=C=C(F)[C@H:4]1N ([4+2] cycloaddition): formed C1-C3, C2-C4; energy change -0.40 eV

C[C:2](C=C=N)=[CH2:1].N/[CH:4]=C(\F)C#[CH:3] → C[C@:2]1(C=C=N)[CH2:1][C@@H:4](N)C(F)=C=[CH:3]1 ([4+2] cycloaddition): formed C1-C4, C2-C3; energy change -0.38 eV